Isomers by computed energy, kJ/mol (electronic energies, gas phase; best shapes found; from a machine-learned potential)

| isomer | energy |
|---|---|
| CS/C(CN)=C(/C)F | 0 |
| C=CC(F)(CN)SC | 0 |
| C=C(F)C(CN)SC | 7 ± 2 |
| CS[C@@]1(CN)C[C@H]1F | 52 ± 2 |
| CSC1(CCF)CN1 | 53 ± 2 |

| isomer | energy |
|---|---|
| C/C(O)=C/CN | 0 |
| C=NCC(C)O | 39 ± 2 |
| C[C@@H](O)[C@@H]1CN1 | 72 ± 2 |

| isomer | energy |
|---|---|
| CC(=O)C/C(CCCO)=N/O | 0 |
| CC(=O)CC(CCCO)N=O | 71 ± 3 |
| CC(=O)CC(CCO)CN=O | 81 ± 3 |
| C=C(O)CC(CCCO)N=O | 128 ± 3 |
| C/C([O-])=C/C(CCCO)[NH+]=O | 175 ± 3 |

| isomer | energy |
|---|---|
| O=C=CC(=O)O | 0 |
| O=C=C=C(O)O | 118 ± 1 |
| O=C(O)C#CO | 159 ± 1 |

| isomer | energy |
|---|---|
| CC1CCC(=S)CS1 | 0 |
| C/C=C\[C@@H]1S[C@H]1CS | 82 ± 2 |
| C/C=C\C=C(\S)CS | 82 ± 2 |
| C/C=C\CC(=S)CS | 86 ± 2 |
| C/C=C\CC1(S)CS1 | 92 ± 2 |

| isomer | energy |
|---|---|
| COC(=O)C[BH-](C)C#[O+] | 0 |
| COC(=O)CBC(C)=O | 59 ± 3 |
| CO/C(O)=C/BC(C)=O | 116 ± 3 |

| isomer | energy |
|---|---|
| C=CBCS(C)=O | 0 |
| CC1[BH-]=C[S+](C)O1 | 17 ± 2 |
| C[S+]1C=[BH-]CCO1 | 32 ± 2 |
| C=C/[BH-]=C\[S+](C)O | 41 ± 2 |
| C=CBC[S+]([CH2-])O | 129 ± 2 |
| CS123=[O+]CC1[BH-]2C3 | 188 ± 2 |

| isomer | energy |
|---|---|
| O/N=C/Cc1ccncc1 | 0 |
| O=NCCc1ccncc1 | 65 ± 3 |
| C1=CC2(CC=N1)CC=NO2 | 87 ± 3 |
| C=NOC1C=NC=CC1=C | 176 ± 3 |
| [O-]/N=C/CC1=CC=[N+]=CC1 | 266 ± 9 |
| O=[N+]=CCC1=CC[N-]C=C1 | 270 ± 9 |

| isomer | energy |
|---|---|
| CCC/C(CC#N)=N\O | 0 |
| C[C@@H]1C[C@H](N=O)CC1=N | 68 ± 3 |
| CCCC(CC#N)N=O | 74 ± 3 |
| CCCC(C=C=N)N=O | 181 ± 3 |
| CCC/C(CC#[NH+])=N/[O-] | 281 ± 9 |

| isomer | energy |
|---|---|
| C=C1CCCC1(C)O | 0 |
| C#CC(C)(O)CCC | 128 ± 1 |
| CCCC(C)=C=CO | 129 ± 1 |